Easiest reactions found, calculated (gas phase, no zero-point energy; relative to separate molecules)

product, barrier, reaction energy (kcal/mol)

From C=C1C(N)=C[C@@H]2C[C@H]12
NC12C=CCC=C1C2	43.3 ± 0.6	+28.7 ± 0.6  ([3,3] sigmatropic shift)
NC1=C2CC2CC=C1	49.0 ± 0.7	+21.3 ± 0.6  ([1,5] shift of a group)
C=C1C=CC=CC1N	66.9 ± 2.1	-6.8 ± 0.6
C=C1C(=N)C=CC1C	73.3 ± 0.6	-10.8 ± 0.6


From C/N=C(\C)C#N.C=COC(C)Br
C=C(C#N)N(C)CCOC(C)Br	42.1 ± 0.8	-18.6 ± 0.8  (addition)